Calculated reactions, lowest barriers found (gas phase, no zero-point energy; closed-shell steps only; machine-learned potential)

{"reactant": "C=C[SiH2]C(C)(C)CC", "reactions_ev": [{"product": "CCC(C)(C)[SiH]1CC1", "reaction_energy": 0.33, "barrier": 3.06, "error": 0.09}, {"product": "CC1(C)CCCC[SiH2]1", "reaction_energy": -0.88, "barrier": 4.11, "error": 0.03}, {"product": "CC1CC[SiH2]C1(C)C", "reaction_energy": -0.72, "barrier": 4.22, "error": 0.03}, {"product": "CCC1(C)CCC[SiH2]1", "reaction_energy": -0.68, "barrier": 4.25, "error": 0.03}]}